Calculated start, saddle point and product (electronic energies, gas phase; machine-learned potential, ±0.5 kcal/mol)

O=C/C=C\S → O/C=C\C=S ([1,5] hydrogen shift)

Reactant (Å):
C -0.8 -0.4 -0.8
C -0.4 0.7 -0.1
C 0.8 0.7 0.8
O 1.4 -0.3 1.1
S -0.3 -2.1 -0.7
H -1.7 -0.3 -1.4
H -0.9 1.6 -0.3
H 1.0 1.7 1.2
H 0.7 -1.8 0.2

Transition state (Å), 4 kcal/mol above it:
C -0.9 -0.4 -0.8
C -0.4 0.7 -0.1
C 0.7 0.6 0.8
O 1.4 -0.5 1.0
S -0.2 -2.0 -0.7
H -1.7 -0.3 -1.4
H -0.9 1.6 -0.2
H 1.1 1.5 1.3
H 0.8 -1.4 0.3

Product (Å), at -2 kcal/mol:
C -0.9 -0.5 -0.8
C -0.4 0.6 -0.1
C 0.7 0.6 0.7
O 1.4 -0.5 1.0
S -0.3 -2.0 -0.8
H -1.8 -0.3 -1.5
H -0.9 1.6 -0.3
H 1.0 1.5 1.2
H 1.0 -1.3 0.5

Bond lengths, start to saddle to product (Å; atoms in order): S5–H9 1.35, 1.53, 2.05; O4–H9 1.93, 1.30, 0.99